Partners for C#CCC1CO1: lowest computed barriers found (gas phase, no zero-point energy; relative to the pair in contact; products in contact; from a machine-learned potential, ±0.5 kcal/mol)

| partner | products | barrier (kcal/mol) | reaction energy (kcal/mol) |
|---|---|---|---|
| cyanomethanide | C#C/C=C/C[O-].CC#N | 11.1 | -12.3 |
| borohydride | B.C#CCC(C)[O-] | 18.9 | 2.8 |
| methaniminium | [NH3+]CC=C=CC1CO1 | 23.5 | -18.5 |
| chloride | C#C/C=C/C[O-].Cl | 35.8 | 33.3 |
| bromide | C#CCC(Br)C[O-] | 54.8 | 19.1 |